Computed reactions, easiest found (electronic energies, gas phase; relative to separate molecules)

Reactant: C=CC(=C)OC.O=Cc1ccc(Cl)cc1
Product: COC1=CCC(c2ccc(Cl)cc2)OC1
Barrier: 31.4 ± 1.1 kcal/mol
Reaction energy: -21.2 ± 1.1 kcal/mol

* * *

Reactant: C=CC(=C)OC.CP(C)C=O
Product: C=CC(CC(=O)P(C)C)OC
Barrier: 42.2 ± 0.8 kcal/mol
Reaction energy: -23.1 ± 0.8 kcal/mol

Reactant: C=CC(=C)OC.CP(C)C=O
Product: C=C(OC)C(C)C(=O)P(C)C
Barrier: 48.8 ± 0.8 kcal/mol
Reaction energy: -28.5 ± 0.8 kcal/mol

Reactant: C=CC(=C)OC.CP(C)C=O
Product: C=C(OC)C(C)P(=C)(C)C=O
Barrier: 52.8 ± 2.1 kcal/mol
Reaction energy: 8.2 ± 0.8 kcal/mol

Reactant: C=CC(=C)OC.CP(C)C=O
Product: C=C(/C=C\C(O)P(C)C)OC
Barrier: 75.5 ± 0.8 kcal/mol
Reaction energy: -14.2 ± 0.8 kcal/mol

* * *

Reactant: C=CC(=C)OC.CC(=O)OC=O
Product: CO/C(C)=C/CCC(=O)OC=O
Barrier: 51.5 ± 2.1 kcal/mol
Reaction energy: -21.6 ± 0.5 kcal/mol

Reactant: C=CC(=C)OC.CC(=O)OC=O
Product: CO/C(=C/CC=O)COC(C)=O
Barrier: 55.6 ± 0.5 kcal/mol
Reaction energy: -14.9 ± 0.5 kcal/mol